[1,3] hydrogen shift, calculated (electronic energies, gas phase; closed-shell steps only)

(barrier, reaction energy; kJ/mol)
FC1(S)CCCN1 → FC1([S-])CCC[NH2+]1: 175 ± 2, +77 ± 2
COCC=C=C(C)O → COC/C=C\C(C)=O: 192 ± 1, -107 ± 1
O=C(CC1CO1)C[N+](=O)[O-] → O=C(/C=[N+](/[O-])O)CC1CO1: 249 ± 3, +13 ± 3
C=CCC(=O)C[N+](=O)[O-] → C=CCC(=O)/C=[N+](/[O-])O: 249 ± 3, +16 ± 3
C/C=C(/C)NC1C=CNC1 → C/C=C(/C)[N-]C1CC=[NH+]C1: 255 ± 3, +200 ± 9
C[C@@H](/C=C/O)[C@@H](C)CCl → C[C@@H](CCl)[C@@H](C)CC=O: 261 ± 3, -31 ± 3
NCC(=O)CCCl → NC/C(O)=C/CCl: 286 ± 2, +31 ± 2
C=C(NC)C(C)=O → C=C(O)C(=C)NC: 289 ± 2, +59 ± 2
CC(=O)Cc1ccc(C)cc1 → C=C(O)Cc1ccc(C)cc1: 291 ± 2, +49 ± 2
COCCC(C)(N)CF → COCCC(C)([NH3+])[CH-]F: 319 ± 3, +277 ± 3